Calculated relative energies of isomers, kJ/mol (electronic energies, gas phase; best shapes found; from a machine-learned potential, ±3 kJ/mol)

C=C(N)C(C)(O)N=C=O < C/C(O)=C1/COC(=N)N1 < C/C(O)=C(\N)COC#N
0, 37, 128

CC1=C(Cl)O[SiH2]NC1C < C/C(N[SiH3])=C(\C)C(=O)Cl < CC(=N)/C(C)=C(/Cl)O[SiH3]
0, 76, 139

CC/C=C/N/C(C)=N/C < CCC/C=N/C(C)=N/C < CCCC1N=C(C)N1C
0, 7, 34

CC(=S)SS ≈ CSC(=S)S < CSSC=S
0, 0, 12